Calculated reaction path (gas phase, electronic energies; ±0.7 kcal/mol)

BrCc1ccco1.[Br-] → C=C1C=CC(Br)O1.[Br-]

Start (Å)
C -1.39 1.70 -0.20
Br -2.28 2.11 1.53
C -0.35 0.68 -0.09
C 1.00 0.74 0.05
C 1.46 -0.61 0.11
C 0.35 -1.39 0.01
O -0.76 -0.62 -0.11
H -2.20 1.40 -0.84
H -0.97 2.65 -0.52
H 1.58 1.65 0.10
H 2.47 -0.97 0.20
H 0.23 -2.47 -0.02
Br 0.99 -4.88 -0.21

Saddle point (Å), 17 kcal/mol above the start
C -1.25 1.33 -0.63
Br -2.30 2.82 1.42
C -0.35 0.41 -0.23
C 1.04 0.50 0.05
C 1.46 -0.72 0.49
C 0.32 -1.57 0.44
O -0.76 -0.87 0.11
H -2.27 1.06 -0.82
H -0.92 2.31 -0.93
H 1.63 1.39 -0.08
H 2.45 -1.05 0.75
H 0.14 -2.51 0.93
Br 0.95 -3.09 -1.51

Product (Å), 6 kcal/mol from the start
C -1.67 1.04 -0.40
Br 0.51 4.03 0.32
C -0.69 0.20 -0.09
C 0.69 0.47 0.26
C 1.32 -0.70 0.43
C 0.34 -1.78 0.17
O -0.88 -1.19 -0.04
H -2.65 0.67 -0.65
H -1.45 2.10 -0.36
H 1.06 1.49 0.34
H 2.35 -0.89 0.66
H 0.26 -2.61 0.87
Br 0.93 -2.82 -1.51

Changing bonds at start, saddle and product (Å; atoms numbered as listed): C1–Br2 1.99, 2.74, 3.77; C6–Br13 3.55, 2.55, 2.06


C=N[C@H](SNS)[C@@H](C)O → C/N=C/C(C)O.S=NS

Start (Å)
C 2.60 -0.35 0.97
N 1.34 -0.52 0.92
C 0.58 0.44 0.13
S -0.50 1.36 1.26
N -1.39 0.18 2.06
S -2.73 -0.57 1.34
C -0.15 -0.31 -0.99
C -0.86 0.63 -1.94
O 0.80 -1.02 -1.77
H 3.20 -1.03 1.55
H 3.11 0.47 0.45
H 1.22 1.22 -0.31
H -0.81 -0.47 2.57
H -3.68 -0.00 2.09
H -0.86 -1.01 -0.54
H -1.33 0.05 -2.73
H -1.63 1.19 -1.41
H -0.15 1.32 -2.38
H 1.20 -1.69 -1.20

Saddle point (Å), 41 kcal/mol above the start
C 1.37 -0.43 1.80
N 0.82 -0.81 0.61
C 0.42 0.25 -0.18
S -0.73 1.47 0.94
N -0.98 0.54 2.28
S -1.81 -0.86 1.81
C -0.29 -0.19 -1.45
C -0.57 0.96 -2.38
O 0.54 -1.10 -2.14
H 1.83 -1.24 2.36
H 1.92 0.51 1.82
H 1.21 0.99 -0.35
H 0.38 -0.03 2.42
H -1.79 -1.44 3.02
H -1.22 -0.68 -1.15
H -1.04 0.59 -3.29
H -1.25 1.68 -1.91
H 0.36 1.46 -2.65
H 0.81 -1.76 -1.49

Product (Å), 21 kcal/mol from the start
C 1.42 -0.24 1.97
N 0.71 -0.81 0.84
C 0.77 -0.18 -0.26
S -1.12 2.57 1.18
N -1.50 1.35 2.12
S -2.56 0.22 1.52
C 0.08 -0.70 -1.49
C -0.75 0.37 -2.16
O 1.07 -1.10 -2.44
H 2.14 -0.97 2.34
H 1.95 0.69 1.71
H 1.34 0.75 -0.37
H 0.71 -0.03 2.76
H -2.52 -0.58 2.59
H -0.54 -1.55 -1.20
H -1.21 -0.03 -3.06
H -1.52 0.73 -1.49
H -0.11 1.21 -2.45
H 1.58 -1.81 -2.04

Changing bonds at start, saddle and product (Å; atoms numbered as listed): C3–S4 1.82, 2.01, 3.64; N5–H13 1.01, 1.49, 2.68; C1–H13 3.76, 1.23, 1.09


CC(=O)[O-].C[Si](C)(C)CBr → CC(=O)OC[Si](C)(C)C.[Br-] (substitution at carbon)

Start (Å)
C 0.56 -0.65 1.38
Br 1.98 -1.50 2.48
Si 1.34 0.32 -0.02
C 2.51 1.59 0.70
C 2.31 -0.86 -1.10
C 0.06 1.19 -1.05
H -0.03 -0.05 2.06
H -0.07 -1.45 1.00
H 1.97 2.30 1.34
H 3.28 1.12 1.32
H 3.01 2.16 -0.08
H 3.08 -1.38 -0.52
H 1.64 -1.61 -1.52
H 2.80 -0.34 -1.92
H -0.60 0.44 -1.50
H 0.53 1.78 -1.84
H -0.57 1.83 -0.43
C -4.08 -0.72 -0.20
C -2.58 -0.63 0.12
O -1.83 -1.44 -0.48
O -2.23 0.27 0.93
H -4.68 -0.26 0.59
H -4.38 -1.75 -0.36
H -4.26 -0.17 -1.13

Saddle point (Å), 9 kcal/mol above the start
C 0.20 -0.57 1.38
Br 2.15 -1.39 2.51
Si 1.13 0.35 0.03
C 2.24 1.64 0.80
C 2.10 -0.87 -1.00
C 0.01 1.28 -1.15
H -0.11 -0.11 2.30
H -0.12 -1.59 1.23
H 1.65 2.33 1.41
H 3.00 1.19 1.44
H 2.73 2.23 0.02
H 2.85 -1.38 -0.40
H 1.41 -1.61 -1.41
H 2.59 -0.36 -1.83
H -0.62 0.59 -1.70
H 0.63 1.84 -1.86
H -0.63 1.98 -0.61
C -3.71 -0.73 -0.29
C -2.20 -0.84 -0.07
O -1.56 -1.64 -0.76
O -1.73 -0.05 0.81
H -4.20 -0.22 0.54
H -4.13 -1.73 -0.42
H -3.89 -0.17 -1.21

Product (Å), -15 kcal/mol from the start
C -0.09 -0.88 0.85
Br 2.98 -1.14 2.86
Si 1.04 0.05 -0.34
C 1.68 1.58 0.51
C 2.43 -1.06 -0.89
C 0.01 0.56 -1.83
H 0.38 -0.94 1.83
H -0.33 -1.88 0.51
H 0.85 2.20 0.87
H 2.28 1.27 1.36
H 2.29 2.19 -0.16
H 2.99 -1.39 -0.01
H 2.05 -1.94 -1.42
H 3.11 -0.53 -1.56
H -0.45 -0.31 -2.30
H 0.63 1.07 -2.57
H -0.79 1.24 -1.54
C -3.57 0.37 0.62
C -2.38 -0.50 0.32
O -2.41 -1.42 -0.48
O -1.34 -0.14 1.04
H -3.93 0.16 1.63
H -4.36 0.17 -0.10
H -3.28 1.42 0.59

Changing bonds at start, saddle and product (Å; atoms numbered as listed): C1–Br2 1.98, 2.40, 3.68; C1–O21 2.98, 2.07, 1.46